[R]C(CP(C)C)C(=O)O (loss of water): calculated barriers against R (electronic energies, gas phase; products apart; closed-shell steps only; lowest routes found; from a machine-learned potential, ±0.7 kcal/mol)

R = oxiranyl: CP(C)C[C@@H](C(=O)O)[C@H]1CO1 → CP(C)CC(=C=O)C1CO1.O

barrier, reaction energy (kcal/mol)
- mercapto  78  35
- oxiranyl  81  37
- tert-butyl  79  37
- methoxy  83  46
- H  78  38